Calculated start, saddle point and product (electronic energies, gas phase; machine-learned potential, ±2 kJ/mol)

C=[NH2+].CC(=O)C1=CC1 → CC1=C2CC2[NH2+]CO1 ([4+2] cycloaddition)

Reactant (Å):
C -0.19 0.83 1.81
C 0.51 0.74 0.72
C 1.11 1.58 1.82
C 0.59 0.38 -0.69
C 1.45 1.23 -1.56
O -0.02 -0.59 -1.14
H -1.12 0.70 2.34
H 1.95 1.17 2.37
H 1.09 2.66 1.75
H 2.49 1.07 -1.27
H 1.23 2.28 -1.39
H 1.31 0.97 -2.61
C -1.12 -2.12 -0.12
N -2.31 -2.14 -0.60
H -0.37 -2.77 -0.55
H -0.94 -1.64 0.83
H -2.51 -2.63 -1.47
H -3.05 -1.59 -0.19

Transition state (Å), 81 kJ/mol above it:
C -1.32 0.82 0.71
C -0.16 1.02 0.08
C -0.35 1.71 1.41
C 0.58 0.36 -0.87
C 1.82 0.84 -1.52
O 0.15 -0.83 -1.22
H -2.38 0.74 0.54
H 0.22 1.31 2.24
H -0.58 2.77 1.48
H 2.63 0.14 -1.34
H 2.08 1.83 -1.17
H 1.65 0.86 -2.60
C -0.16 -1.80 -0.15
N -1.27 -1.47 0.70
H -0.31 -2.71 -0.72
H 0.74 -1.88 0.46
H -2.15 -1.82 0.36
H -1.12 -1.76 1.65

Product (Å), at -43 kJ/mol:
C -1.34 0.43 0.63
C -0.20 1.04 -0.04
C -0.45 1.44 1.35
C 0.58 0.41 -0.90
C 1.90 0.75 -1.47
O 0.04 -0.83 -1.31
H -2.35 0.72 0.39
H 0.26 1.11 2.10
H -0.94 2.38 1.58
H 2.64 -0.02 -1.23
H 2.24 1.71 -1.10
H 1.83 0.80 -2.56
C -0.12 -1.63 -0.20
N -1.21 -1.06 0.74
H -0.46 -2.61 -0.52
H 0.78 -1.69 0.40
H -2.11 -1.47 0.48
H -1.02 -1.36 1.70

Bond lengths, start to saddle to product (Å; atoms in order): C1–N14 4.38, 2.29, 1.50; O6–C13 2.14, 1.48, 1.38


C/C=C1\C[C@H](C)CO[C@H]1C → C/C=C(/CC)CC(C)C=O

Reactant (Å):
C 0.68 0.80 -2.67
C 0.03 1.22 -1.39
C 0.20 0.65 -0.19
C 0.98 -0.59 0.12
C 0.00 -1.69 0.60
C -0.52 -2.51 -0.56
C -1.16 -1.01 1.34
O -0.73 0.18 1.99
C -0.49 1.21 1.04
C 0.34 2.26 1.74
H 1.41 1.54 -3.00
H 1.18 -0.16 -2.60
H -0.07 0.73 -3.47
H -0.62 2.09 -1.44
H 1.56 -0.94 -0.73
H 1.68 -0.37 0.93
H 0.53 -2.34 1.30
H 0.28 -3.08 -1.03
H -0.97 -1.86 -1.31
H -1.29 -3.22 -0.23
H -1.96 -0.77 0.63
H -1.57 -1.66 2.11
H -1.46 1.65 0.74
H -0.14 2.56 2.67
H 1.33 1.86 1.98
H 0.46 3.13 1.10

Transition state (Å), 239 kJ/mol above it:
C -0.52 0.36 -2.54
C -0.64 0.95 -1.16
C 0.41 1.04 -0.23
C 1.18 -0.25 -0.06
C 0.15 -1.33 0.51
C 0.01 -2.54 -0.40
C -1.17 -0.64 0.78
O -1.12 0.31 1.66
C 0.04 1.68 0.96
C 0.91 1.83 2.17
H -0.22 1.14 -3.24
H 0.22 -0.44 -2.59
H -1.48 -0.03 -2.88
H -1.38 1.75 -1.09
H 1.57 -0.61 -1.01
H 2.02 -0.14 0.62
H 0.53 -1.63 1.48
H 0.98 -2.98 -0.61
H -0.45 -2.26 -1.35
H -0.62 -3.31 0.06
H -1.32 -0.05 -0.41
H -2.10 -1.22 0.73
H -0.71 2.46 0.86
H 0.30 1.99 3.05
H 1.52 0.94 2.34
H 1.58 2.68 2.04

Product (Å), at 11 kJ/mol:
C 0.78 0.64 -2.82
C -0.37 0.46 -1.83
C 0.09 0.60 -0.40
C 0.86 -0.57 0.18
C 0.02 -1.59 0.98
C -1.08 -2.24 0.14
C -0.58 -0.95 2.19
O -0.18 -1.11 3.32
C -0.14 1.74 0.27
C 0.31 2.08 1.66
H 1.21 1.64 -2.73
H 1.58 -0.08 -2.64
H 0.44 0.50 -3.84
H -1.14 1.20 -2.03
H 1.35 -1.11 -0.63
H 1.66 -0.21 0.83
H 0.71 -2.36 1.34
H -0.67 -2.69 -0.76
H -1.83 -1.50 -0.16
H -1.59 -3.02 0.71
H -0.82 -0.52 -1.98
H -1.45 -0.29 2.00
H -0.70 2.51 -0.24
H -0.55 2.16 2.34
H 0.98 1.35 2.08
H 0.81 3.05 1.67

Changing bonds at start, saddle and product (Å; atoms numbered as listed): C7–H21 1.10, 1.34, 4.21; O8–C9 1.43, 1.93, 4.17; C2–H21 3.46, 1.42, 1.09


CCC1NC(=C=N)C(=C=O)O1 → CCC1NC(C#N)=C(C=O)O1 ([1,5] hydrogen shift)

Reactant (Å):
C 0.10 2.71 -0.94
C 0.83 1.40 -1.18
C 0.59 0.40 -0.08
N -0.79 -0.05 0.01
C -0.66 -1.34 0.63
C -1.60 -1.89 1.37
N -2.52 -2.51 1.89
C 0.72 -1.78 0.38
C 1.32 -2.89 0.73
O 1.82 -3.91 1.03
O 1.38 -0.78 -0.33
H 0.43 3.18 -0.02
H 0.28 3.41 -1.76
H -0.98 2.56 -0.86
H 1.90 1.56 -1.26
H 0.51 0.94 -2.13
H 0.88 0.80 0.90
H -1.16 -0.17 -0.92
H -2.62 -2.37 2.89

Transition state (Å), 125 kJ/mol above it:
C 0.21 2.72 -1.09
C 0.87 1.35 -1.12
C 0.43 0.49 0.02
N -0.99 0.12 -0.00
C -0.98 -1.20 0.51
C -1.98 -2.00 1.06
N -1.87 -2.94 1.84
C 0.30 -1.70 0.48
C 0.72 -2.80 1.30
O 1.46 -3.71 1.30
O 1.18 -0.77 0.02
H 0.43 3.24 -0.16
H 0.56 3.34 -1.91
H -0.88 2.64 -1.18
H 1.95 1.45 -1.06
H 0.65 0.83 -2.05
H 0.64 0.96 0.99
H -1.37 0.16 -0.94
H -0.91 -2.89 2.36

Product (Å), at -178 kJ/mol:
C -0.03 2.60 -1.24
C 0.76 1.30 -1.10
C 0.40 0.56 0.15
N -0.98 0.07 0.19
C -0.86 -1.22 0.76
C -1.98 -1.99 1.14
N -2.91 -2.63 1.43
C 0.45 -1.56 0.84
C 1.01 -2.82 1.34
O 2.19 -3.08 1.30
O 1.25 -0.61 0.31
H 0.16 3.26 -0.39
H 0.26 3.13 -2.14
H -1.10 2.42 -1.28
H 1.83 1.51 -1.07
H 0.58 0.64 -1.95
H 0.57 1.17 1.04
H -1.42 0.05 -0.72
H 0.26 -3.52 1.74

Bond lengths, start to saddle to product (Å; atoms in order): N7–H19 1.02, 1.09, 3.30; C9–H19 4.53, 1.94, 1.10